Easiest reactions found, calculated (gas phase, no zero-point energy; products apart; ±0.7 kcal/mol)

# BC/C(=C\S)SC(C)CO
* C=CCO.S=C1C[BH2-][SH+]C1, activation energy 49 kcal/mol   ΔE +10 kcal/mol